Isomers by computed energy, kcal/mol (gas phase, no zero-point energy; best shapes found; ±0.6 kcal/mol)

isomer,energy
CC[Si@@]1(C)C=C[C@H](C)S1,0.0
C[C@H]1C=C[Si@@H](C)[C@H](C)S1,26.4
C[C@@H]1S[C@H]2C[C@H]2C[Si@H]1C,38.1

isomer,energy
C/C=C(\S)C(=S)CO,0.0
CCC(=S)C(=S)CO,1.5
CCC1SOCC1=S,6.3
CC/C(S)=C1\SC1O,9.3
C/C=C1/SC1(S)CO,11.2
CCC1(S)S/C1=C/O,12.1

isomer,energy
CS(=O)(=O)[C@H](O)[C@H](O)C=O,0.0
C=S1(=O)OC(O)C(O)C1O,41.2
CS1(=O)=C(O)C(O)C(O)O1,45.4

isomer,energy
CC1=C(S)[C@H](O)C[C@H]1Cl,0.0
C/C(CCCl)=C(/S)C=O,9.6
C/C(CCCl)=C(\S)C=O,10.2
C/C(=C(/S)C=O)C(C)Cl,12.4
C[C@]1(/C(S)=C\O)C[C@H]1Cl,28.2
C[C@]1(C(=S)CO)C[C@H]1Cl,29.0
C[C@]1([C@@H]2S[C@@H]2O)C[C@H]1Cl,31.2

isomer,energy
CP(C)(=O)Cc1ccncc1,0.0
CP1(=O)CC2=CCN=CC2C1,20.4
CP(C)(O)=Cc1ccncc1,29.3
CP(C)(=O)[C@@H]1[C@H]2C=CN=C[C@H]21,34.3
C[PH]1(C)C=C2C=CN=CC2O1,73.7

isomer,energy
C#C/C=C(\C=C)NC,0.0
C#CC/C(C=C)=N/C,5.0
CNC1=CCC=C=C1,13.9
C=C=CC1(C=C)CN1,14.8
C=C=CC(=C=C)NC,17.4